Loss of ethane, calculated barrier (gas phase, no zero-point energy; closed-shell steps only; machine-learned potential)

barrier in kcal/mol
CCC/C(C)=C(\S)CC → C=C(C)C(=S)CC.CC: 66.1 ± 0.6
CCC(O)S → CC.OC=S: 74.5 ± 0.3
CCC1C[NH2+]1 → C1=[NH+]C1.CC: 79.6 ± 0.3
CCC(S)CSC(=O)C(=O)Cl → CC.O=C(Cl)C(=O)SCC=S: 80.2 ± 0.8
C/C=C(/C)C(C)(O)CC → C/C=C(/C)C(C)=O.CC: 85.5 ± 0.4
CCC(=N)OCB(O)O → CC.N=C1OCB(O)O1: 97.2 ± 0.6
CC[C@@H]1N[C@H]1CP → CC.PCC1C=N1: 106.2 ± 0.5
CCOC(=N)CC → CC.CCOC#N: 106.3 ± 0.5
CCC(=N)OC → CC.COC#N: 107.2 ± 0.4
CCC(=N)OCBr → CC.N#COCBr: 109.6 ± 0.5
CCC1C[NH2+]1 → C1=C[NH2+]1.CC: 126.9 ± 0.3